Computed barriers and reaction energies (gas phase, electronic energies; relative to separate molecules; closed-shell steps only; from a machine-learned potential, ±2 kJ/mol)

N#C/[CH:2]=[CH:1]/CO.N[NH2:3]>>N#C[CH2:2][CH:1](CO)[NH:3]N
broken N3–H4; formed C1–N3, C2–H4
Ea = 153 kJ/mol; ΔE = -99 kJ/mol

---

N#C/[CH:2]=[CH:1]\N.N[NH2:3]>>N#C[CH2:2][CH:1](N)[NH:3]N
broken N3–H4; formed C1–N3, C2–H4
Ea = 163 kJ/mol; ΔE = -69 kJ/mol

N/C=C\[C:1]#[N:2].N[NH2:3]>>N/C=C\[C:1](=[NH:2])[NH:3]N
broken N3–H4; formed C1–N3, N2–H4
Ea = 208 kJ/mol; ΔE = -71 kJ/mol

---

C[C:1](C/C=C\C#N)=[O:2].N[NH2:3]>>C[C:1](C/C=C\C#N)([OH:2])[NH:3]N
broken N3–H4; formed C1–N3, O2–H4
Ea = 107 kJ/mol; ΔE = -63 kJ/mol

---

FC/[CH:1]=C/C#[N:2].N[NH2:3]>>N[NH:3][CH:1](C=C=[NH:2])CF
broken N3–H4; formed C1–N3, N2–H4
Ea = 169 kJ/mol; ΔE = +19 kJ/mol

N#C/[CH:2]=[CH:1]/CF.N[NH2:3]>>N#C[CH:2]([CH2:1]CF)[NH:3]N
broken N3–H4; formed C1–H4, C2–N3
Ea = 197 kJ/mol; ΔE = -87 kJ/mol

FC/C=C/[C:1]#[N:2].N[NH2:3]>>N[NH:3][C:1](/C=C/CF)=[NH:2]
broken N3–H4; formed C1–N3, N2–H4
Ea = 205 kJ/mol; ΔE = -68 kJ/mol

---

N[NH2:3].OCC/[CH:1]=C\C#[N:2]>>N[NH:3][CH:1](C=C=[NH:2])CCO
broken N3–H4; formed C1–N3, N2–H4
Ea = 187 kJ/mol; ΔE = +34 kJ/mol

---

CC#C/C=C\[C:1]#[N:2].N[NH2:3]>>CC#C/C=C\[C:1](=[NH:2])[NH:3]N
broken N3–H4; formed C1–N3, N2–H4
Ea = 220 kJ/mol; ΔE = -70 kJ/mol